Computed barriers and reaction energies (electronic energies, gas phase; products apart; closed-shell steps only; machine-learned potential)

O[CH:1](CC1CCC1)N=[O:2]>>O/[C:1](CC1CCC1)=N/[OH:2]
broken C1-H3; formed O2-H3
energy change -0.89 ± 0.03 eV, barrier 2.76 ± 0.03 eV

O=NC(O)C[CH:1]1[CH2:2][CH2:3][CH2:4]1>>O=NC(O)C[CH:1]=[CH2:4].[CH2:2]=[CH2:3]
broken C1-C2, C3-C4
energy change 0.99 ± 0.03 eV, barrier 3.27 ± 0.09 eV

O=N[CH:2]([CH2:1]C1CCC1)[OH:3]>>O=N/[CH:2]=[CH:1]/C1CCC1.[OH2:3]
broken C1-H4, C2-O3; formed O3-H4
energy change 0.57 ± 0.03 eV, barrier 3.47 ± 0.03 eV

O=N[CH:2]([CH2:1]C1CCC1)[OH:3]>>C1CC([CH3:1])C1.O=N[CH:2]=[O:3]
broken C1-C2, O3-H4; formed C1-H4
energy change 0.99 ± 0.09 eV, barrier 4.17 ± 0.03 eV

* * *

OC[BH:1][CH2:2]C[C:3]#[N:4]>>OC[BH:1][N:4]=[C:3]1C[CH2:2]1
broken B1-C2; formed B1-N4, C2-C3
energy change 0.69 ± 0.02 eV, barrier 1.82 ± 0.02 eV

OC[BH:1]CC[C:2]#[N:3]>>OC[B:1]1CC[CH:2]=[N:3]1
broken B1-H4; formed B1-N3, C2-H4
energy change -0.82 ± 0.02 eV, barrier 2.97 ± 0.02 eV

O[CH2:2][BH:1]CC[C:3]#[N:4]>>O[CH2:2][C:3]1=[N:4][BH:1]CC1
broken B1-C2; formed B1-N4, C2-C3
energy change -0.80 ± 0.02 eV, barrier 3.37 ± 0.02 eV

OCB[CH2:1]C[C:2]#[N:3]>>OCB[CH:1]1C[C:2]1=[NH:3]
broken C1-H4; formed C1-C2, N3-H4
energy change 1.44 ± 0.02 eV, barrier 3.96 ± 0.02 eV